Loss of acetic acid, calculated reaction energy and barrier (gas phase, electronic energies; products apart; closed-shell steps only; machine-learned potential, ±0.7 kcal/mol)

(reaction energy, barrier; kcal/mol)
CC(=O)OC(CN)CC=O → CC(=O)O.NC/C=C/C=O: 14, 42
CC(=O)OC(CN)CC(N)=O → CC(=O)O.NC/C=C/C(N)=O: 18, 49
CC(=O)OC(CN)CC(N)=O → CC(=O)O.N/C=C\CC(N)=O: 11, 54
CC(=O)O/C=C/C1CCC1 → C#CC1CCC1.CC(=O)O: 26, 62
CC(=O)O/C=C/CCO → C#CCCO.CC(=O)O: 26, 64
CC(=O)OC(CN)CC(N)=O → CC(=O)O.N/C=C/CC(N)=O: 13, 64
CC(=O)O/C=C/ON=O → C#CON=O.CC(=O)O: 34, 66